Calculated reactions, lowest barriers found (electronic energies, gas phase; reactants and products apart; closed-shell steps only; from a machine-learned potential)

reaction, reaction energy, barrier (kJ/mol)
C[C@]1(Cl)[C@H](Cl)N1N>>C/C(=C\Cl)N=N.Cl  -8 ± 2  100 ± 2
CN/C(Br)=C(/C)C(N)=O>>C/N=C(Br)/C(C)=C(/N)O  26 ± 3  32 ± 3
CN/C(Br)=C(/C)C(N)=O>>C/N=C(\Br)C(C)C(=N)O  35 ± 3  263 ± 3
C[C@H]1N[C@H](F)C[C@@H]1F>>C[C@H]1N=CC[C@@H]1F.F  47 ± 2  174 ± 2
C[C@H]1N[C@H](F)C[C@@H]1F>>CC1=CCC(F)N1.F  35 ± 2  265 ± 2
C[C@H]1N[C@H](F)C[C@@H]1F>>C[C@@H]1C=C[C@@H](F)N1.F  60 ± 2  265 ± 2
C[C@H]1N[C@H](F)C[C@@H]1F>>C[C@H]1NC=C[C@@H]1F.F  69 ± 2  310 ± 2
C[C@H]1N[C@H](F)C[C@@H]1F>>C[C@H]1NC[C@H](F)[C@@H]1F  47 ± 2  360 ± 2
C=C1CC1(N=O)OC>>C=C1CON=C1OC  -207 ± 2  149 ± 2
CC(C=O)NO.COSC#CCl>>COS/C=C(\Cl)ONC(C)C=O  -161 ± 4  161 ± 4
C#C[Si](C)(C)C>>C#C.C=[Si](C)C  268 ± 2  394 ± 2
C#C[Si](C)(C)C>>C.C#C[Si](=C)C  223 ± 2  402 ± 2
C#C[Si](C)(C)C>>CC1=C[Si]1(C)C  67 ± 2  425 ± 2
C#C[Si](C)(C)C>>C=C1C[Si]1(C)C  93 ± 2  431 ± 2